Computed reactions and their energies (gas phase, no zero-point energy; relative to the pair in contact; products in contact; machine-learned potential, ±0.6 kcal/mol)

reaction, reaction energy (kcal/mol)
CC(=O)c1ccc(F)cc1.C[O-] -> CC(=O)c1[c-]cc(F)cc1.CO | 5
C=[O+]C.CC(=O)CC#N -> C/[O+]=C\OC(C)CC#N | -16
C=[O+]C.CC(=O)CC#N -> C=O.C[N+]#CCC(C)=O | -7
C=[O+]C.CC(=O)CC#N -> C/[O+]=C(/C)CC#N.C=O | 7
C=[O+]C.CC(=O)O -> COC[OH+]C(C)=O | 0